Easiest reactions found, calculated (electronic energies, gas phase; from a machine-learned potential, ±0.6 kcal/mol)

reactant: [O-]c1cccc(Cl)c1
product: Oc1[c-]c(Cl)ccc1
barrier: 54.7 kcal/mol
reaction energy: 33.4 kcal/mol

reactant: [O-]c1cccc(Cl)c1
product: Oc1[c-]ccc(Cl)c1
barrier: 57.3 kcal/mol
reaction energy: 38.8 kcal/mol

reactant: [O-]c1cccc(Cl)c1
product: O=C1C=C(Cl)C=[C-]C1
barrier: 73.8 kcal/mol
reaction energy: 56.2 kcal/mol

reactant: [O-]c1cccc(Cl)c1
product: [O-]C1=C=CCC(Cl)=C1
barrier: 105.7 kcal/mol
reaction energy: 62.0 kcal/mol

reactant: [O-]c1cccc(Cl)c1
product: Oc1c[c-]cc(Cl)c1
barrier: 143.8 kcal/mol
reaction energy: 47.6 kcal/mol